Calculated reactions (gas phase, electronic energies; closed-shell steps only)

C[C:2]1(C(CON)=[CH2:1])[CH2:3][CH2:4]1 → C/[C:2](=C(\CON)[CH3:1])[CH:3]=[CH2:4] (rearrangement): broken C2-C4, C3-H5; formed C1-H5; activation energy 65.6 ± 2.1 kcal/mol, ΔE = -8.6 ± 0.6 kcal/mol